Calculated reactions, lowest barriers found (gas phase, no zero-point energy; reactants and products apart; closed-shell steps only; machine-learned potential)

From C=CCC(=C)C(NC)C(C)=N
  CN[C@H](C(C)=N)[C@H]1C=CCC1   barrier 72.0 ± 0.8 kcal/mol, reaction energy -17.2 ± 0.8 kcal/mol


From CONC(C)N=C=O
  C=CN=C=O.CON   barrier 74.3 ± 0.6 kcal/mol, reaction energy +25.7 ± 0.6 kcal/mol
  CON1C(O)=NC1C   barrier 85.3 ± 0.6 kcal/mol, reaction energy +25.5 ± 0.6 kcal/mol
  CNC(N=C=O)OC   barrier 86.9 ± 0.6 kcal/mol, reaction energy -27.6 ± 0.6 kcal/mol


From CN=[N+]=[N-]
  C=N.N#N   barrier 42.9 ± 2.0 kcal/mol, reaction energy -48.0 ± 0.3 kcal/mol
  C=NN=N   barrier 61.8 ± 0.3 kcal/mol, reaction energy +14.2 ± 0.4 kcal/mol
  C=N[NH+]=[N-]   barrier 97.1 ± 0.6 kcal/mol, reaction energy +34.0 ± 0.3 kcal/mol


From B.SCc1ccncc1
  BC1(CS)C=CN=CC1   barrier 14.7 ± 0.6 kcal/mol, reaction energy -1.5 ± 0.6 kcal/mol
  BC1C=NCC=C1CS   barrier 28.8 ± 0.7 kcal/mol, reaction energy -2.2 ± 0.7 kcal/mol
  BC1C=C(CS)CC=N1   barrier 35.9 ± 0.7 kcal/mol, reaction energy -4.3 ± 0.6 kcal/mol
  SC[C@]12[BH2-][C@H]1C=[NH+]C=C2   barrier 56.2 ± 0.7 kcal/mol, reaction energy -7.2 ± 0.6 kcal/mol


From C=CC(=C)C.SCc1ccco1
  C=C(C)[C@H]1C[C@H]2C=C[C@]1(CS)O2   barrier 23.0 ± 0.9 kcal/mol, reaction energy -10.0 ± 0.8 kcal/mol
  C=CC(=C)CC1C=C(CS)OC1   barrier 46.2 ± 0.8 kcal/mol, reaction energy -5.2 ± 0.8 kcal/mol
  CC(C)=CCc1coc(CS)c1   barrier 46.4 ± 0.8 kcal/mol, reaction energy -22.8 ± 0.8 kcal/mol
  C=CC(C)CSCc1ccco1   barrier 50.5 ± 0.9 kcal/mol, reaction energy -18.4 ± 0.8 kcal/mol


From BC.SCS
  C.SC1[BH2-][SH+]1   barrier 31.3 ± 0.4 kcal/mol, reaction energy -12.2 ± 0.3 kcal/mol
  C=S.C[BH2-][SH2+]   barrier 47.6 ± 0.4 kcal/mol, reaction energy +12.7 ± 0.4 kcal/mol


From CN(C)CN=[N+]=[N-]
  CN(C)C=N.N#N   barrier 37.9 ± 0.5 kcal/mol, reaction energy -61.9 ± 0.5 kcal/mol
  C[N+]1(C)C[N-]1.N#N   barrier 41.1 ± 0.5 kcal/mol, reaction energy +8.2 ± 0.5 kcal/mol
  CN(C)/C=N/N=N   barrier 45.8 ± 0.5 kcal/mol, reaction energy -2.1 ± 0.5 kcal/mol
  C=NC.CN=[N+]=[N-]   barrier 82.2 ± 0.5 kcal/mol, reaction energy +18.1 ± 0.5 kcal/mol


From CC(O)NN(C)CF
  CC=O.CN(N)CF   barrier 47.8 ± 0.6 kcal/mol, reaction energy +13.7 ± 0.6 kcal/mol
  C/C=N/N(C)CF.O   barrier 56.7 ± 0.6 kcal/mol, reaction energy +10.0 ± 0.6 kcal/mol
  C=CNN(C)CF.O   barrier 68.0 ± 0.6 kcal/mol, reaction energy +17.3 ± 0.6 kcal/mol
  C=NCF.CC(N)O   barrier 70.1 ± 0.6 kcal/mol, reaction energy -2.6 ± 0.6 kcal/mol
  CC(O)[NH2+]N(C)[CH-]F   barrier 71.5 ± 0.6 kcal/mol, reaction energy +69.6 ± 0.6 kcal/mol
  C.CN(CF)/N=C/O   barrier 96.4 ± 0.6 kcal/mol, reaction energy +10.0 ± 0.6 kcal/mol